Calculated reactions (gas phase, electronic energies; reactants and products apart; closed-shell steps only)

C/N=C/C(=N/[CH2:1]C)C(C)=[S:2] → C/N=C/C(/N=[CH:1]/C)=C(\C)[SH:2] ([1,5] hydrogen shift): broken C1-H3; formed S2-H3; energy change -3 ± 1 kcal/mol, barrier 31 ± 1 kcal/mol

CC/[N:1]=C(C(C)=S)/[CH:2]=N/C → CC[NH:1]C(C(C)=S)=[C:2]=NC ([1,3] hydrogen shift): broken C2-H3; formed N1-H3; energy change 7 ± 1 kcal/mol, barrier 59 ± 1 kcal/mol

CC/N=C(/C=N/[CH3:1])C(C)=[S:2] → CC[N-]/C(=C/N=[CH2:1])C(C)=[SH+:2] ([1,6] hydrogen shift): broken C1-H3; formed S2-H3; energy change 50 ± 2 kcal/mol, barrier 61 ± 1 kcal/mol

C/N=C/[C:2](=N/[CH2:1]C)C([CH3:3])=[S:4] → C/N=C/[CH:2](/N=[CH:1]/C)C(=[CH2:3])[SH:4] (rearrangement): broken C1-H5, C3-H6; formed C2-H6, S4-H5; energy change 4 ± 1 kcal/mol, barrier 81 ± 1 kcal/mol

C/N=C/C(=N/[CH2:1]C)[C:2](=S)[CH3:3] → C/N=C/C(/N=[CH:1]/C)=[C:2]=S.[CH4:3] (loss of methane): broken C1-H4, C2-C3; formed C3-H4; energy change 23 ± 1 kcal/mol, barrier 82 ± 1 kcal/mol


C[O:1][NH:2][CH:3](F)C(=O)F → C[OH:1].O=C(F)[C:3](F)=[NH:2] (loss of methanol): broken O1-N2, C3-H4; formed O1-H4; energy change -22 ± 1 kcal/mol, barrier 57 ± 1 kcal/mol

O=[C:2](C(F)NO[CH3:1])[F:3] → O=[C:2]1C(F)NO[CH2:1]1.[FH:3] (loss of hydrogen fluoride): broken C1-H4, C2-F3; formed C1-C2, F3-H4; energy change 9 ± 1 kcal/mol, barrier 72 ± 1 kcal/mol

O=C(F)[CH:4](F)[NH:3][O:2][CH3:1] → O=C(F)[CH:4](F)[NH2:3].[CH2:1]=[O:2] (loss of formaldehyde): broken C1-H5, O2-N3, C4-H6; formed N3-H6, C4-H5; energy change -24 ± 1 kcal/mol, barrier 76 ± 1 kcal/mol


CCS/C(=N/N=[CH2:1])[CH:2](CC)[OH:3] → CCSC(/N=N\[CH2:1][OH:3])=[CH:2]/CC ([1,5] shift of a group): broken C2-O3; formed C1-O3; energy change 21 ± 1 kcal/mol, barrier 65 ± 1 kcal/mol

C=N/[N:1]=C(/SCC)[CH:2](O)[CH2:3][CH3:4] → C=N[NH:1]/C(SCC)=[CH:2]\O.[CH2:3]=[CH2:4] (loss of ethylene): broken C2-C3, C4-H5; formed N1-H5; energy change 35 ± 1 kcal/mol, barrier 66 ± 1 kcal/mol

C=N/N=[C:1](/SCC)[CH:2](CC)[OH:3] → C=N/N=[CH:1]/SCC.CC[CH:2]=[O:3] (fragmentation): broken C1-C2, O3-H4; formed C1-H4; energy change 17 ± 1 kcal/mol, barrier 92 ± 1 kcal/mol


CC(C)(CN)O[CH2:3][CH:1](C)[Cl:2] → CC(C)(CN)O/[CH:3]=[CH:1]\C.[ClH:2] (loss of hydrogen chloride): broken C1-Cl2, C3-H4; formed Cl2-H4; energy change 17 ± 1 kcal/mol, barrier 56 ± 1 kcal/mol

CC(C)(CN)O[CH2:3][CH:1](C)[Cl:2] → CC(C)(CN)O/[CH:3]=[CH:1]/C.[ClH:2] (loss of hydrogen chloride): broken C1-Cl2, C3-H4; formed Cl2-H4; energy change 18 ± 1 kcal/mol, barrier 58 ± 1 kcal/mol

CC(C)(CN)OC[CH:2]([CH3:1])[Cl:3] → CC(C)(CN)OC[CH:2]=[CH2:1].[ClH:3] (loss of hydrogen chloride): broken C1-H4, C2-Cl3; formed Cl3-H4; energy change 22 ± 1 kcal/mol, barrier 60 ± 1 kcal/mol

CC(Cl)C[O:1][C:2](C)(CN)[CH3:3] → CC(Cl)C[OH:1].C[C:2](CN)=[CH2:3] (fragmentation): broken O1-C2, C3-H4; formed O1-H4; energy change 17 ± 1 kcal/mol, barrier 64 ± 1 kcal/mol

CC(Cl)C[O:1][C:2](C)(C)[CH2:3]N → CC(Cl)C[OH:1].C[C:2](C)=[CH:3]N (fragmentation): broken O1-C2, C3-H4; formed O1-H4; energy change 12 ± 1 kcal/mol, barrier 67 ± 1 kcal/mol

CC(Cl)[CH2:1][O:2][C:3](C)(C)CN → CC(Cl)[CH:1]=[O:2].C[CH:3](C)CN (fragmentation): broken C1-H4, O2-C3; formed C3-H4; energy change 10 ± 1 kcal/mol, barrier 90 ± 2 kcal/mol


CNC1=C[C:1]S1.FC(Br)O[CH2:2]F → CNC1=C[C@H:1]([C@H:2](F)O[C@@H](F)Br)S1 (addition): broken C2-H3; formed C1-C2, C1-H3; energy change -68 ± 1 kcal/mol, barrier 44 ± 1 kcal/mol

CNC1=C[C:1]S1.FCO[CH:2](F)Br → CNC1=C[C@@H:1]([C@:2](F)(Br)OCF)S1 (addition): broken C2-H3; formed C1-C2, C1-H3; energy change -70 ± 1 kcal/mol, barrier 46 ± 1 kcal/mol


CO/[CH:1]=C/[CH2:2]O.O=c1oo[cH:3][c:4]1Br → CO[C@H:1](/C=[CH:2]\O)[C@@:4]1(Br)C(=O)OO[CH2:3]1 (addition): broken C2-H5; formed C1-C4, H5-C3; energy change -22 ± 1 kcal/mol, barrier 36 ± 1 kcal/mol

Brc1coo[c:4]1=[O:3].CO/[CH:1]=C/[CH2:2]O → CO[C@@H:1](/C=[CH:2]/O)[C@@:4]1([OH:3])OOC=C1Br (addition): broken C2-H5; formed C1-C4, H5-O3; energy change 0 ± 1 kcal/mol, barrier 49 ± 1 kcal/mol


CCC1=[N:1]CC[C:2]1(C)[CH2:3][CH3:4] → CCC1=[C:2](C)CC[NH:1]1.[CH2:3]=[CH2:4] (loss of ethylene): broken C2-C3, C4-H5; formed N1-H5; energy change 34 ± 1 kcal/mol, barrier 63 ± 1 kcal/mol

CCC1=N[CH2:1]C[C:2]1(CC)[CH3:3] → CCC1=[C:2](CC)C[CH:1]=N1.[CH4:3] (loss of methane): broken C1-H4, C2-C3; formed C3-H4; energy change 17 ± 1 kcal/mol, barrier 78 ± 1 kcal/mol

CCC1(C)[C:1](CC)=[N:2]C[CH2:3]1 → CC[C@]1(C)[C@@:1]2(CC)[NH:2]C[C@@H:3]12 (rearrangement): broken C3-H4; formed C1-C3, N2-H4; energy change 41 ± 1 kcal/mol, barrier 101 ± 1 kcal/mol

CCC1=NC[CH2:1][C:2]1(CC)[CH3:3] → CC/C(=N/C[CH3:1])[C:2](CC)=[CH2:3] (rearrangement): broken C1-C2, C3-H4; formed C1-H4; energy change 22 ± 1 kcal/mol, barrier 111 ± 1 kcal/mol

CC[C:3]1(C)CCN=[C:2]1[CH2:1]C → CC[C:3](C)(CC[N+]#[C-:2])[CH2:1]C (rearrangement): broken C1-C2, C2-C3; formed C1-C3; energy change 23 ± 1 kcal/mol, barrier 119 ± 2 kcal/mol


COC1=CCC[CH:1]([O:2][CH3:3])C1=[O:4] → COC1=CCC[CH:1]=C1[OH:4].[O:2]=[CH2:3] (loss of formaldehyde): broken C1-O2, C3-H5; formed O4-H5; energy change 18 ± 1 kcal/mol, barrier 61 ± 1 kcal/mol

COC1=[CH:1]CCC(O[CH3:2])C1=[O:3] → COC1=C2C(CC[CH2:1]1)O[CH2:2][O:3]2 (rearrangement): broken C2-H4; formed C1-H4, C2-O3; energy change 0 ± 1 kcal/mol, barrier 63 ± 2 kcal/mol

COC1=C[CH2:1][CH2:2][CH:3](OC)[C:4]1=O → COC(C=[CH2:1])=[C:4]=O.CO[CH:3]=[CH2:2] (retro-[4+2] cycloaddition): broken C1-C2, C3-C4; energy change 57 ± 1 kcal/mol, barrier 80 ± 1 kcal/mol

COC1=C[CH2:1]CC(OC)C1=[O:2] → COC1=C([OH:2])C(OC)C[CH:1]=C1 ([1,5] hydrogen shift): broken C1-H3; formed O2-H3; energy change 10 ± 1 kcal/mol, barrier 85 ± 1 kcal/mol

COC1=CC[CH2:1][CH:2](OC)[C:3]1=O → CO/C(=C/C/[CH:1]=[CH:2]/OC)[CH:3]=O (rearrangement): broken C1-H4, C2-C3; formed C3-H4; energy change 28 ± 1 kcal/mol, barrier 86 ± 1 kcal/mol


C[CH2:1][CH2:2][N:3](C)CCS → C[CH:1]=[CH2:2].C[NH:3]CCS (loss of propene): broken C1-H4, C2-N3; formed N3-H4; energy change 19 ± 1 kcal/mol, barrier 73 ± 1 kcal/mol

CCCN(C)[CH2:1][CH2:2][SH:3] → CCCN(C)[CH3:1].[CH2:2]=[S:3] (fragmentation): broken C1-C2, S3-H4; formed C1-H4; energy change 28 ± 1 kcal/mol, barrier 73 ± 1 kcal/mol

C[CH2:1][CH2:2][N:3](C)CC[SH:4] → C[CH2:1][S:4]CC[NH+:3](C)[CH2-:2] (rearrangement): broken C1-C2, S4-H5; formed C1-S4, N3-H5; energy change 57 ± 1 kcal/mol, barrier 106 ± 1 kcal/mol


BrC1SC=[CH:1]1.C[C@H]1[S:2][C@@:3]1(F)Cl → C[C@@H]([S-:2])[C@:3](F)(Cl)[C@@H:1]1C=[S+][C@H]1Br (two become one): broken S2-C3; formed C1-C3; energy change 17 ± 2 kcal/mol, barrier 51 ± 2 kcal/mol


C[N:2]([CH3:1])[O:3]C(/C(F)=N\N)=[C:4]=N → C[N:2]=[CH2:1].N=[CH:4]C(/C(F)=N\N)=[O:3] (fragmentation): broken C1-H5, N2-O3; formed C4-H5; energy change -34 ± 1 kcal/mol, barrier 25 ± 1 kcal/mol

C[N:1](C)[O:2]C(/C(F)=N\N)=[C:3]=N → C[N:1](C)[C:3](=N)C(/C(F)=N\N)=[O:2] ([1,3] shift of a group): broken N1-O2; formed N1-C3; energy change -63 ± 1 kcal/mol, barrier 29 ± 2 kcal/mol


OC1=CC=[C:1]=C1.O[C@H:2]1[C@@](F)(Br)[CH2:3]1 → OC1=C[C@:1]2(C=C1)[C@@H:2](O)[C@@](F)(Br)[CH2:3]2 (two become one): broken C2-C3; formed C1-C2, C1-C3; energy change -101 ± 2 kcal/mol, barrier 8 ± 2 kcal/mol